Computed reactions and their energies (gas phase, no zero-point energy; relative to separate molecules; ±0.8 kcal/mol)

{
 "reactant": "C1=CCC=C1.CS(=O)(=O)C=C=O",
 "reactions_kcal_mol": [
  {
   "product": "CS1(=O)=CC(=O)C2CC=CC2O1",
   "reaction_energy": 0.5,
   "type": "[4+2] cycloaddition"
  },
  {
   "product": "CS(=O)(=O)/C=C(\\O)C1C=CC=C1",
   "reaction_energy": -24.6,
   "type": "addition"
  },
  {
   "product": "CS1(=O)=CC(=O)C2C=CCC2O1",
   "reaction_energy": -1.2,
   "type": "[4+2] cycloaddition"
  },
  {
   "product": "CS(=O)(=O)CC(=O)C1C=CC=C1",
   "reaction_energy": -29.2,
   "type": "addition"
  }
 ]
}